Calculated relative energies of isomers, kJ/mol (gas phase, no zero-point energy; best shapes found; machine-learned potential, ±2 kJ/mol)

CC1=C(NN)ONC(F)(S)S1 < C/C(S)=C(\NN)ONC(F)=S < CC1=C(NN)O[NH2+]C(F)([S-])S1
0, 23, 88

C=C(C)COC(C)=S < C/C=C/COC(C)=S < CC/C=C/OC(C)=S < CC(=S)OCC1CC1 < C=C(S)OCC1CC1
0, 3, 9, 32, 104

NC#CB(O)NCBr < N=C=CBN(O)CBr < NC#CBN(O)CBr
0, 292, 338

CC(=S)OCS(C)(=O)=O < C=C(S)OCS(C)(=O)=O < C=S(=O)(O)COC(C)=S < C=S1(=O)COC(C)(S)O1 < CC(=O)SS1(C)(=O)CO1
0, 68, 196, 197, 210